Calculated reaction energies (gas phase, no zero-point energy; ±1.5 kJ/mol)

C/C=N\COC#N
→ C=NC(C)N=C=O: ΔE -112 kJ/mol

NNC(N)=S
→ N/N=C(\N)S: ΔE +50 kJ/mol
→ N=C(S)NN: ΔE +59 kJ/mol
→ N/N=C(/[NH3+])[S-]: ΔE +107 kJ/mol
→ N=C([S-])[NH2+]N: ΔE +115 kJ/mol
→ NC1(S)NN1: ΔE +139 kJ/mol